Computed reactions, easiest found (gas phase, electronic energies; products apart; closed-shell steps only)

C[C@H](Cl)[C@](N)(Cl)ON
- CC(Cl)C(=N)ON.Cl: activation energy 82 ± 2 kJ/mol, energy change 41 ± 2 kJ/mol  (loss of hydrogen chloride)
- C/C(Cl)=C(\N)ON.Cl: activation energy 117 ± 2 kJ/mol, energy change 97 ± 2 kJ/mol  (loss of hydrogen chloride)
- CC(Cl)C(=N)Cl.NO: activation energy 263 ± 2 kJ/mol, energy change 74 ± 2 kJ/mol

* * *

C/C=C(\C)[C@H](C)[C@H](N)P
- C/C=C(\C)C(C)C=N.P: activation energy 222 ± 3 kJ/mol, energy change 71 ± 3 kJ/mol
- C[C@H]1[C@@H](C)[C@H](C)N[C@@H]1P: activation energy 325 ± 9 kJ/mol, energy change -51 ± 3 kJ/mol

* * *

CS(=O)(=O)c1ccc(-c2ccncc2)cc1
- C=S(=O)(O)c1ccc(-c2ccncc2)cc1: activation energy 266 ± 5 kJ/mol, energy change 201 ± 5 kJ/mol  ([1,3] hydrogen shift)